Addition: 6 computed examples (gas phase, electronic energies; relative to separate molecules; closed-shell steps only; from a machine-learned potential)

(barrier, reaction energy; kcal/mol)
- C=CO.Fc1ccc(-c2ccccn2)cc1 → O=CC[C@@H]1C=C(F)C=C[C@H]1c1ccccn1: 47.8 ± 1.1, 4.3 ± 1.1
- CS.CSc1ccccn1 → CSC1=CC(SC)CC=N1: 54.9 ± 2.1, 11.6 ± 0.7
- C=COC.O=Cc1ccccn1 → C=C(OC)C1C=CC=N/C1=C/O: 59.6 ± 1.0, 10.9 ± 0.8
- Brc1ccccn1.CNC → CN(C)[C@@H]1C=C[C@@H](Br)N=C1: 49.1 ± 0.7, 13.2 ± 0.7
- CS.Clc1ccccn1 → CS[C@@H]1C=C[C@@H](Cl)N=C1: 48.9 ± 0.7, 13.0 ± 0.7
- O=Cc1ccccn1.O=[O+][O-] → O=C(OOO)c1ccccn1: 18.5 ± 2.1, -60.7 ± 0.8